Loss of ethylene, calculated reaction energy and barrier (electronic energies, gas phase; products apart; closed-shell steps only; machine-learned potential, ±0.7 kcal/mol)

reaction energy, barrier in kcal/mol
C/C=C/C(O)=N\CCC | C=C.C=NC(O)/C=C/C | +43.7 | 69.6
C=C(F)C(O)CC | C/C(F)=C/O.C=C | +24.3 | 59.9
CCN(C)C(F)CO | C=C.CNC(F)CO | +23.3 | 77.3
CCOC1=NCC1 | C=C.O=C1CCN1 | +3.1 | 47.2
CCC(C)=C=C(F)[Si](C)(O)S | C=C.CC#C[C@@H](F)[Si@@](C)(O)S | +31.5 | 61.2
CCC(=C=C=C=O)C(C)(O)S | C=C.CC(O)(S)C#CC=C=O | +23.5 | 56.9
CCN1CC(=S)/C(=C\Cl)C1 | C=C.S=C1CNC/C1=C/Cl | +23.3 | 73.4
CCC/C=C(\C#N)OC | C=C.C=CC(C#N)OC | +33.3 | 65.3
CCN=C=C(O)N(C)[SiH3] | C=C.CN([SiH3])C(O)C#N | -4.4 | 37.9
C/C=N/C(C)(CC)CSC | C=C.CC/N=C(\C)CSC | +24.8 | 58.9